Computed reactions, easiest found (gas phase, no zero-point energy; reactants and products apart; closed-shell steps only; from a machine-learned potential)

From S=C1CC=NCO1
* C=CN=C.O=C=S, ΔE = 0.00 ± 0.02 eV   Ea = 1.69 ± 0.02 eV  (retro-[4+2] cycloaddition)
* C=NC1CC(=O)S1, ΔE = 0.01 ± 0.02 eV   Ea = 2.00 ± 0.02 eV  ([3,3] sigmatropic shift)
* SC1=CC=NCO1, ΔE = 0.16 ± 0.02 eV   Ea = 2.28 ± 0.02 eV  ([1,3] hydrogen shift)
* S=c1ccnco1.[H][H], ΔE = 0.82 ± 0.02 eV   Ea = 2.30 ± 0.02 eV  (loss of hydrogen)
* S[C@]12C[C@H]1N=CO2, ΔE = 0.53 ± 0.02 eV   Ea = 2.91 ± 0.02 eV
* O=C/N=C\CC=S, ΔE = 0.43 ± 0.02 eV   Ea = 2.92 ± 0.02 eV
* OC/N=C\C=C=S, ΔE = 0.99 ± 0.02 eV   Ea = 3.04 ± 0.02 eV

From COO.NC(=O)COO
* COOC(N)(O)COO, ΔE = 0.06 ± 0.03 eV   Ea = 1.43 ± 0.03 eV  (addition)

From C1=CC2=C(CS2)O1.C=CSCCBr
* BrCCS[C@H]1C[C@@]23CSC2=C[C@@H]1O3, ΔE = -1.13 ± 0.04 eV   Ea = 0.74 ± 0.04 eV  ([4+2] cycloaddition)
* BrCCS[C@H]1C[C@@H]2C=C3SC[C@@]31O2, ΔE = -1.13 ± 0.04 eV   Ea = 0.98 ± 0.04 eV  ([4+2] cycloaddition)
* C[C@H](SCCBr)[C@@]12C=COC1=CS2, ΔE = -0.54 ± 0.04 eV   Ea = 1.88 ± 0.04 eV  (addition)
* C=CS[C@H](CBr)[C@@]12CSC1=CCO2, ΔE = -0.68 ± 0.04 eV   Ea = 2.38 ± 0.10 eV  (addition)

From CN/C=C(/NC)C(=O)CCN
* C/N=C/C(NC)=C(\O)CCN, ΔE = 0.19 ± 0.03 eV   Ea = 0.48 ± 0.03 eV  ([1,5] hydrogen shift)
* C=[NH+]C/C(NC)=C(\[O-])CCN, ΔE = 2.37 ± 0.05 eV   Ea = 3.65 ± 0.09 eV  ([1,3] hydrogen shift)

From CCP(O)CC.SCC1=CNC1
* C/C=P\CC.O.SCC1C=NC1, ΔE = 1.24 ± 0.04 eV   Ea = 2.60 ± 0.04 eV  (loss of water)

From CBC(C)O
* BC.C=CO, ΔE = 1.27 ± 0.02 eV   Ea = 1.29 ± 0.02 eV
* C=CBC.O, ΔE = 0.34 ± 0.02 eV   Ea = 2.85 ± 0.02 eV  (loss of water)